Calculated reactions and barriers (gas phase, no zero-point energy; products apart; closed-shell steps only)

NC[C:2](=[CH2:1])[B:3](O)[CH2:4][NH2:5] → NC[C:2]1([CH3:1])[B:3](O)[NH:5][CH2:4]1 (rearrangement): broken B3–C4, N5–H6; formed C1–H6, C2–C4, B3–N5; barrier 65.0 ± 0.6 kcal/mol; energy change -17.0 ± 0.6 kcal/mol

C=C(C[NH2:1])[B:2](O)[CH2:3]N → C=C1C[NH:1][B:2]1O.N[CH3:3] (loss of methylamine): broken N1–H4, B2–C3; formed N1–B2, C3–H4; barrier 65.6 ± 0.6 kcal/mol; energy change 9.2 ± 0.6 kcal/mol

C=C(CN)[B:1](O)[CH2:2][NH2:3] → C=C(CN)[BH:1]O.[CH2:2]=[NH:3] (fragmentation): broken B1–C2, N3–H4; formed B1–H4; barrier 69.3 ± 0.6 kcal/mol; energy change 32.1 ± 0.6 kcal/mol

C=[C:1](CN)[B:2](O)C[NH2:3] → C=[CH:1]CN.O[B:2]1C[NH:3]1 (fragmentation): broken C1–B2, N3–H4; formed C1–H4, B2–N3; barrier 70.1 ± 0.6 kcal/mol; energy change 34.6 ± 0.6 kcal/mol

NCB(O)[C:2](C[NH2:3])=[CH2:1] → NCB(O)[C:2]1([CH3:1])C[NH:3]1 (rearrangement): broken N3–H4; formed C1–H4, C2–N3; barrier 74.0 ± 0.6 kcal/mol; energy change 8.7 ± 0.6 kcal/mol

C=[C:1](B(O)CN)[CH2:2][NH2:3] → C=[CH:1]B(O)CN.[CH2:2]=[NH:3] (fragmentation): broken C1–C2, N3–H4; formed C1–H4; barrier 76.8 ± 2.1 kcal/mol; energy change 28.6 ± 0.6 kcal/mol